Loss of hydrogen bromide: 12 computed examples (gas phase, electronic energies; closed-shell steps only; machine-learned potential)

barrier in kcal/mol
NC(Br)C(=O)NCCCl | Br.N=CC(=O)NCCCl | 23.8 ± 0.6
BrC1C[SiH2]NO1 | Br.C1=C[SiH2]NO1 | 33.1 ± 0.4
CCC(Br)(SC(C)C)C(C)C | Br.CCC(SC(C)C)=C(C)C | 35.3 ± 0.8
NCC(=O)NCBr | Br.C=NC(=O)CN | 37.3 ± 0.5
CC(=O)OC(N)C(=O)NCBr | Br.C=NC(=O)C(N)OC(C)=O | 38.7 ± 0.8
CNC(C)ONC#CCBr | Br.C=C=C=NOC(C)NC | 42.2 ± 0.7
CCC(Br)=C=C=S | Br.CC=C=C=C=S | 45.1 ± 0.5
CO/N=C/CBr | Br.C=C=NOC | 59.5 ± 2.0
C=CSCCBr | Br.C=CSC=C | 61.6 ± 0.5
CC/C(=N/C(S)S)C(C)Br | Br.C/C=C(/CC)N=C(S)S | 61.9 ± 0.8
C#CPC1(Br)CC=C1OC | Br.C#CPC1=CC=C1OC | 63.6 ± 2.1
C[SiH](CBr)OC1CC1 | Br.C=[Si](C)OC1CC1 | 69.4 ± 2.5